Loss of carbon monoxide, calculated barrier (electronic energies, gas phase; relative to separate molecules; closed-shell steps only)

(barrier; kcal/mol)
Br.COC(=O)/C=C/c1ccccc1 | Br/C=C/c1ccccc1.CO.[C-]#[O+] | 66.8 ± 1.0
O=COC=C1CCC1 | OC=C1CCC1.[C-]#[O+] | 67.9 ± 0.3
CP1CCC(C)(C)C1OC=O | CP1CCC(C)(C)C1O.[C-]#[O+] | 70.0 ± 0.8
CC(=O)O[C@@]1(C)SCC[C@H]1C | CO[C@@]1(C)SCC[C@H]1C.[C-]#[O+] | 109.2 ± 0.8
C=C1CCCSC1=O | C=C1CCCS1.[C-]#[O+] | 73.0 ± 0.6
C[C@@H]1COC(=O)[C@]1(N)S | CC(CO)C(=N)S.[C-]#[O+] | 76.2 ± 0.6
CN(C=O)C1=CC1 | CNC1=CC1.[C-]#[O+] | 81.8 ± 0.5
CN(C=O)C(=N)C=N | C/N=C(/N)C=N.[C-]#[O+] | 56.8 ± 0.6
CC1=CC(=C=O)OCCO1 | CC(=O)/C=C1\CCO1.[C-]#[O+] | 67.1 ± 0.5
C=CC(F)C(=O)C(=O)F | C=CC(F)C(=O)F.[C-]#[O+] | 40.2 ± 0.6